Computed reactant, transition state and product (electronic energies, gas phase; machine-learned potential, ±0.7 kcal/mol)

[Cl][Al-]([Cl])([Cl])[Br+]CC1CCC1 → [Cl][Al-]([Cl])([Br])[Cl+]C1CCCC1

19
reactant, positions in Å
C -0.874 -0.980 0.725
Br -2.268 -1.004 -0.687
C 0.279 -0.116 0.323
C 1.137 -0.514 -0.892
C 2.384 -0.084 -0.086
C 1.549 -0.230 1.206
H -0.611 -2.029 0.811
H -1.405 -0.630 1.605
H -0.030 0.926 0.249
H 1.118 -1.595 -1.044
H 0.929 -0.012 -1.833
H 3.280 -0.690 -0.178
H 2.633 0.957 -0.277
H 1.676 0.507 1.995
H 1.647 -1.231 1.628
Al -2.910 1.449 -0.759
Cl -2.775 1.909 1.282
Cl -1.417 2.292 -1.958
Cl -4.805 1.259 -1.601

19
transition state, 24.1 kcal/mol above the reactant
C -0.359 -0.910 0.694
Br -2.762 -1.615 -0.606
C 0.224 0.142 0.008
C 1.337 -0.070 -0.989
C 2.386 0.049 0.132
C 1.372 -0.129 1.293
H -0.104 -1.934 0.468
H -1.035 -0.698 1.510
H -0.187 1.131 0.155
H 1.291 -1.058 -1.439
H 1.376 0.684 -1.765
H 3.178 -0.693 0.131
H 2.818 1.043 0.175
H 1.240 0.669 2.012
H 1.444 -1.088 1.800
Al -3.162 0.688 -0.763
Cl -2.688 1.481 1.179
Cl -1.694 1.426 -2.135
Cl -5.136 1.065 -1.349

19
product, -17.4 kcal/mol relative to the reactant
C 0.123 -0.748 0.573
Br -3.326 -2.238 0.442
C -0.121 0.471 -0.289
C 1.186 0.708 -1.031
C 2.264 0.272 -0.010
C 1.503 -0.415 1.146
H 0.167 -1.636 -0.059
H -0.646 -0.900 1.327
H -0.443 1.326 0.299
H 1.216 0.069 -1.913
H 1.290 1.739 -1.360
H 2.963 -0.416 -0.481
H 2.839 1.123 0.348
H 1.392 0.270 1.986
H 2.012 -1.302 1.516
Al -3.449 -0.085 -0.186
Cl -3.103 1.309 1.342
Cl -1.483 0.241 -1.486
Cl -4.845 0.393 -1.657

Bond lengths, start to saddle to product (Å; atoms in order): C1-Br2 1.98, 2.82, 3.76; C3-C6 1.55, 1.74, 2.34; C1-C6 2.58, 1.99, 1.53; C3-Cl18 3.73, 3.15, 1.83